Lowest calculated barriers found (gas phase, no zero-point energy; reactants and products apart; closed-shell steps only)

C=[N+](C)[O-].COCc1ccc[nH]1
- COCC1=C[C@H]2ON(C)C[C@H]2N1: barrier 24 ± 1 kcal/mol, ΔE -8 ± 1 kcal/mol
- C=NC.C[O+]([O-])Cc1ccc[nH]1: barrier 65 ± 1 kcal/mol, ΔE 59 ± 1 kcal/mol
- C=NC.COCC1=CC=C[NH+]1[O-]: barrier 71 ± 1 kcal/mol, ΔE 51 ± 1 kcal/mol

C=[N+](C)[O-].O=C(O)Cc1ccc[nH]1
- C=NC.O=C(Cc1ccc[nH]1)OO: barrier 63 ± 1 kcal/mol, ΔE 30 ± 1 kcal/mol

C=[N+](C)[O-].c1cc[nH]c1
- CN([O-])CC1C=CC=[NH+]1: barrier 25 ± 2 kcal/mol, ΔE 24 ± 2 kcal/mol
- C=[N+]([O-])CC1C=CNC1: barrier 39 ± 1 kcal/mol, ΔE 0 ± 1 kcal/mol

C=[N+](C)[O-].Clc1ccc[nH]1
- CN([O-])CC1C=CC(Cl)=[NH+]1: barrier 25 ± 2 kcal/mol, ΔE 24 ± 2 kcal/mol
- CN(O)Cc1c[nH]c(Cl)c1: barrier 33 ± 1 kcal/mol, ΔE -22 ± 1 kcal/mol
- C=NO.Cn1cccc1Cl: barrier 68 ± 1 kcal/mol, ΔE -7 ± 1 kcal/mol
- C=NC.N=C(Cl)/C=C\C=O: barrier 74 ± 1 kcal/mol, ΔE -11 ± 1 kcal/mol

C=[N+](C)[O-].ClCc1ccc[nH]1
- CN1C[C@H]2C=CN[C@@]2(CCl)O1: barrier 19 ± 1 kcal/mol, ΔE -15 ± 1 kcal/mol
- CN(CCl)OCc1ccc[nH]1: barrier 22 ± 1 kcal/mol, ΔE -15 ± 1 kcal/mol
- CN(O)Cn1cccc1CCl: barrier 22 ± 1 kcal/mol, ΔE -19 ± 1 kcal/mol
- CN(O)Cc1cc[nH]c1CCl: barrier 30 ± 1 kcal/mol, ΔE -23 ± 1 kcal/mol
- C=NC.N=C/C=C\C(=O)CCl: barrier 79 ± 1 kcal/mol, ΔE -8 ± 1 kcal/mol
- C=[N+](C)[O-].N/C=C\C=C=CCl: barrier 89 ± 1 kcal/mol, ΔE 45 ± 1 kcal/mol

C=[N+](C)[O-].Nc1ccc[nH]1
- CN1C[C@H]2C=C(N)N[C@H]2O1: barrier 22 ± 1 kcal/mol, ΔE -19 ± 1 kcal/mol
- C=NO.Cn1cccc1N: barrier 70 ± 1 kcal/mol, ΔE -7 ± 1 kcal/mol

C=[N+](C)[O-].c1c[nH]c(C2CO2)c1
- CN(O)CC1(c2ccc[nH]2)CO1: barrier 41 ± 1 kcal/mol, ΔE -25 ± 1 kcal/mol

C=Cc1ccc[nH]1.C=[N+](C)[O-]
- CN1CCC(c2ccc[nH]2)O1: barrier 14 ± 1 kcal/mol, ΔE -31 ± 1 kcal/mol
- C#C.[CH]N(C)O.c1cc[nH]c1: barrier 116 ± 1 kcal/mol, ΔE 73 ± 1 kcal/mol